Calculated relative energies of isomers, kcal/mol (electronic energies, gas phase; best shapes found; from a machine-learned potential, ±0.6 kcal/mol)

isomer,energy
CB(C)N(C)/C=C\O,0.0
CB(C)N(C)C1CO1,14.0
C[N+]1=CC(O)[B-]1(C)C,25.1
C[BH-](C)/[N+](C)=C\C=O,31.2
C[BH-](C)[N+](C)=C=CO,55.5